Calculated reaction energies (gas phase, no zero-point energy; reactants and products apart; closed-shell steps only)

{"reactant": "CC1=C=NC(N)C(N)=C1F", "reactions_kj_mol": [{"product": "C/C(C#N)=C(F)/C(N)=C/N", "reaction_energy": -198, "error": 3, "type": "ring opening"}, {"product": "C/C(C#N)=C(F)/C(N)=C\\N", "reaction_energy": -174, "error": 3, "type": "ring opening"}, {"product": "CC1=C(F)C(=N)C(N)N[C]1", "reaction_energy": -44, "error": 3, "type": "[1,6] hydrogen shift"}]}

{"reactant": "C=C1CC(=C=N)C1(C)SC", "reactions_kj_mol": [{"product": "C=S.CC1=C(C)C(=C=N)C1", "reaction_energy": 102, "error": 3}, {"product": "C=C1CC(C=N)=C1C.C=S", "reaction_energy": 63, "error": 3}, {"product": "C=C(CC#CN)C(=C)SC", "reaction_energy": 24, "error": 3}, {"product": "C=C1CC(=C=N)C1=C.CS", "reaction_energy": 95, "error": 3, "type": "loss of methanethiol"}, {"product": "C=C1C[C@]2(C=N2)[C@]1(C)SC", "reaction_energy": 58, "error": 3}, {"product": "CS[C@]1(C)[C@]23CC(=N)[C@]21C3", "reaction_energy": 89, "error": 3}]}

{"reactant": "CC/N=N\\O.ClC1=NCBC1", "reactions_kj_mol": [{"product": "CCN(N=O)N1CBCC1Cl", "reaction_energy": 25, "error": 3, "type": "addition"}]}

{"reactant": "ONCBr", "reactions_kj_mol": [{"product": "Br.C=NO", "reaction_energy": 44, "error": 1, "type": "loss of hydrogen bromide"}, {"product": "N=CBr.O", "reaction_energy": -103, "error": 1, "type": "loss of water"}]}

{"reactant": "CC(Cl)CSC(C)(C)C#N", "reactions_kj_mol": [{"product": "CC(CCl)SC(C)(C)C#N", "reaction_energy": 7, "error": 3}, {"product": "CC(C)=C=N.CC(Cl)C=S", "reaction_energy": 204, "error": 3}, {"product": "CC1(Cl)CSC(C)(C)C1=N", "reaction_energy": -19, "error": 3}]}

{"reactant": "CSC(=N)C(N)Br", "reactions_kj_mol": [{"product": "Br.CSC(=N)C=N", "reaction_energy": 78, "error": 2, "type": "loss of hydrogen bromide"}, {"product": "CNC(=S)C(N)Br", "reaction_energy": -28, "error": 2, "type": "[1,3] shift of a group"}, {"product": "CS.N#CC(N)Br", "reaction_energy": 70, "error": 2, "type": "loss of methanethiol"}, {"product": "CSC=N.N=CBr", "reaction_energy": 102, "error": 2}]}

{"reactant": "COC(=N)C(Cl)C(C)=O", "reactions_kj_mol": [{"product": "C/C(O)=C/Cl.COC#N", "reaction_energy": 133, "error": 3}, {"product": "C=C(O)C(Cl)C(=N)OC", "reaction_energy": 41, "error": 3, "type": "[1,3] hydrogen shift"}, {"product": "COC1=N[C@](C)(O)[C@@H]1Cl", "reaction_energy": 56, "error": 3}, {"product": "C=O.CC(=O)C(Cl)[C]N", "reaction_energy": 220, "error": 3, "type": "loss of formaldehyde"}, {"product": "C.COC1=NC(=O)C1Cl", "reaction_energy": 96, "error": 3, "type": "loss of methane"}, {"product": "CC(=O)CCl.COC#N", "reaction_energy": 109, "error": 3}]}

{"reactant": "CC[C@H]1C[C@@H]1CC", "reactions_kj_mol": [{"product": "CC/C=C(/C)CC", "reaction_energy": -30, "error": 1}, {"product": "C/C=C/C(C)CC", "reaction_energy": -27, "error": 1}]}

{"reactant": "Cl/C=C\\Cl.OCSCF", "reactions_kj_mol": [{"product": "FCSCOC(Cl)CCl", "reaction_energy": -84, "error": 3, "type": "addition"}, {"product": "O[C@H](SCF)[C@H](Cl)CCl", "reaction_energy": -116, "error": 3, "type": "addition"}, {"product": "OCS[C@H](F)[C@@H](Cl)CCl", "reaction_energy": -119, "error": 3, "type": "addition"}]}

{"reactant": "N[C@@]1(C(=O)F)[C@@H](Cl)[C@H]1S", "reactions_kj_mol": [{"product": "[NH2+]=C1[C@@H](Cl)[C@@H]([S-])[C@]1(O)F", "reaction_energy": 141, "error": 3}, {"product": "N=C(C(=O)F)C(Cl)[CH-][SH2+]", "reaction_energy": 196, "error": 3}, {"product": "NC(/C(Cl)=C/S)=C(/O)F", "reaction_energy": 49, "error": 3}]}

{"reactant": "C=C(CO)CCCC", "reactions_kj_mol": [{"product": "CCCCC1(C)CO1", "reaction_energy": 28, "error": 1}, {"product": "C=CCCCC.C=O", "reaction_energy": 86, "error": 1, "type": "loss of formaldehyde"}, {"product": "CC1(CO)CCCC1", "reaction_energy": -66, "error": 1}]}

{"reactant": "ClC#CN(Cl)C1=C2CC21", "reactions_kj_mol": [{"product": "ClC1=C2CC=C2N(Cl)[C]1", "reaction_energy": -181, "error": 3, "type": "[1,5] shift of a group"}, {"product": "ClC#C/N=C1\\[C@H]2C[C@@]12Cl", "reaction_energy": -247, "error": 3, "type": "[1,3] shift of a group"}, {"product": "Cl.ClC#CN=C1C2=C1C2", "reaction_energy": -3, "error": 3, "type": "loss of hydrogen chloride"}, {"product": "ClC(Cl)=C=NC1=C2CC21", "reaction_energy": -160, "error": 3, "type": "[1,3] shift of a group"}, {"product": "C=C1C=C1N(Cl)C#CCl", "reaction_energy": -82, "error": 3, "type": "ring opening"}]}